Computed reactant, transition state and product (gas phase, no zero-point energy; ±2 kJ/mol)

C=C=C(/C=C/C)C(=C)C → C=C1CC(C)=C1/C=C/C (ring closure (ring of 4))

Start (Å)
C 1.467 -0.272 3.062
C 0.928 -0.194 1.874
C 0.374 -0.114 0.682
C -0.276 1.130 0.249
C -0.656 1.388 -1.008
C -1.300 2.666 -1.436
C 0.399 -1.304 -0.220
C 1.553 -1.777 -0.696
C -0.925 -1.949 -0.512
H 0.895 -0.604 3.917
H 2.505 -0.011 3.220
H -0.419 1.883 1.016
H -0.484 0.638 -1.774
H -0.693 3.178 -2.184
H -1.439 3.336 -0.590
H -2.275 2.480 -1.889
H 2.492 -1.301 -0.456
H 1.575 -2.652 -1.331
H -0.810 -2.770 -1.218
H -1.359 -2.338 0.410
H -1.636 -1.232 -0.920

Saddle point (Å), 134 kJ/mol above the start
C 1.962 -0.577 2.501
C 1.472 -0.437 1.282
C 0.451 -0.092 0.413
C -0.395 1.093 0.446
C -1.102 1.528 -0.605
C -2.016 2.707 -0.577
C 0.490 -1.167 -0.492
C 1.793 -1.696 -0.391
C -0.649 -1.806 -1.217
H 1.334 -0.422 3.370
H 2.988 -0.871 2.665
H -0.454 1.630 1.387
H -1.004 1.002 -1.549
H -1.680 3.475 -1.276
H -2.061 3.146 0.418
H -3.027 2.427 -0.874
H 2.642 -1.052 -0.560
H 1.981 -2.760 -0.517
H -0.588 -2.890 -1.107
H -1.608 -1.466 -0.833
H -0.613 -1.593 -2.286

Product (Å), -36 kJ/mol from the start
C 2.335 -0.158 2.020
C 1.622 -0.592 0.982
C 0.364 -0.206 0.325
C -0.589 0.855 0.603
C -1.391 1.413 -0.314
C -2.369 2.504 -0.024
C 0.467 -1.205 -0.592
C 1.789 -1.721 -0.039
C -0.379 -1.675 -1.717
H 2.009 0.690 2.608
H 3.259 -0.643 2.302
H -0.624 1.219 1.624
H -1.322 1.075 -1.341
H -2.148 3.390 -0.620
H -2.348 2.782 1.027
H -3.385 2.197 -0.279
H 2.651 -1.617 -0.698
H 1.763 -2.731 0.374
H -0.405 -2.764 -1.754
H -1.397 -1.304 -1.616
H 0.014 -1.328 -2.675

Changing bonds at start, saddle and product (Å; atoms numbered as listed): C2–C8 3.08, 2.12, 1.53


CCC(F)=C=C(C)O → CCC#CC(C)=O.F (loss of hydrogen fluoride)

Start (Å)
C 1.011 1.374 -2.235
C 0.655 1.628 -0.773
C 0.971 0.452 0.090
F 2.302 0.161 0.074
C 0.153 -0.281 0.792
C -0.736 -0.994 1.445
C -1.471 -2.168 0.891
O -1.098 -0.746 2.742
H 0.458 0.519 -2.622
H 0.768 2.242 -2.843
H 2.074 1.169 -2.343
H 1.215 2.489 -0.400
H -0.404 1.849 -0.665
H -1.255 -3.052 1.489
H -2.543 -1.985 0.942
H -1.182 -2.348 -0.139
H -0.574 -0.007 3.065

Saddle point (Å), 133 kJ/mol above the start
C 1.295 1.582 -1.932
C 0.307 1.901 -0.808
C -0.013 0.706 -0.021
F 1.432 0.554 0.936
C -0.874 -0.227 0.158
C -0.711 -1.252 1.105
C -1.515 -2.498 1.072
O 0.143 -1.156 2.065
H 0.870 0.847 -2.614
H 1.524 2.484 -2.494
H 2.217 1.182 -1.518
H 0.723 2.657 -0.145
H -0.632 2.270 -1.220
H -1.178 -3.208 1.821
H -2.563 -2.246 1.227
H -1.439 -2.924 0.072
H 0.761 -0.374 1.807

Product (Å), -34 kJ/mol from the start
C 0.879 1.604 -2.302
C -0.126 1.862 -1.178
C -0.267 0.700 -0.309
F 2.412 0.327 2.367
C -0.315 -0.263 0.421
C -0.337 -1.384 1.330
C -1.461 -2.363 1.183
O 0.527 -1.517 2.181
H 0.552 0.778 -2.929
H 0.980 2.491 -2.922
H 1.855 1.355 -1.890
H 0.205 2.702 -0.567
H -1.099 2.124 -1.592
H -1.367 -3.144 1.932
H -2.411 -1.843 1.289
H -1.437 -2.793 0.182
H 1.758 -0.340 2.314

Bond lengths, start to saddle to product (Å; atoms in order): C3–F4 1.36, 1.74, 3.80; O8–H17 0.96, 1.03, 1.71; F4–H17 4.15, 1.44, 0.94


C/C=C/CN(C=O)CF → C=CC(C)O/C=N/CF ([3,3] sigmatropic shift)

Start (Å)
C -0.039 -0.201 -3.214
C 0.279 -0.631 -1.819
C -0.482 -0.374 -0.757
C -0.128 -0.813 0.630
N 0.148 0.320 1.513
C 1.432 0.769 1.645
O 2.381 0.318 1.046
C -0.884 0.860 2.305
F -1.152 0.051 3.407
H -0.969 0.364 -3.249
H 0.759 0.422 -3.617
H -0.135 -1.063 -3.875
H 1.200 -1.186 -1.670
H -1.401 0.194 -0.878
H 0.767 -1.431 0.607
H -0.932 -1.389 1.086
H 1.513 1.602 2.358
H -1.812 0.926 1.741
H -0.591 1.837 2.682

Saddle point (Å), 224 kJ/mol above the start
C 0.809 0.263 -2.725
C 0.480 -0.482 -1.478
C -0.824 -0.555 -0.969
C -0.945 -1.218 0.234
N 0.095 -0.002 1.531
C 0.787 0.877 0.846
O 1.377 0.633 -0.254
C -0.577 0.496 2.679
F -0.207 -0.244 3.788
H 0.195 1.155 -2.819
H 1.858 0.549 -2.739
H 0.615 -0.386 -3.581
H 1.125 -1.320 -1.248
H -1.541 0.205 -1.249
H -0.277 -2.036 0.456
H -1.872 -1.206 0.790
H 0.836 1.914 1.214
H -1.658 0.389 2.580
H -0.323 1.542 2.886

Product (Å), 73 kJ/mol from the start
C 0.945 -0.069 -2.441
C 0.257 -0.126 -1.097
C -1.222 -0.315 -1.210
C -1.881 -1.282 -0.577
N 0.320 0.175 1.603
C 0.515 1.185 0.861
O 0.523 1.156 -0.468
C 0.377 0.432 3.008
F 1.442 -0.263 3.548
H 0.539 0.745 -3.040
H 2.013 0.092 -2.313
H 0.789 -1.005 -2.973
H 0.680 -0.905 -0.465
H -1.747 0.387 -1.848
H -1.358 -1.966 0.078
H -2.948 -1.406 -0.688
H 0.703 2.196 1.225
H -0.526 0.059 3.484
H 0.529 1.489 3.251

Bond lengths, start to saddle to product (Å; atoms in order): C4–N5 1.46, 2.06, 3.42; C2–O7 3.68, 1.88, 1.45